Calculated relative energies of isomers, kcal/mol (gas phase, electronic energies; best shapes found; from a machine-learned potential)

| isomer | energy |
|---|---|
| CC(=O)C1CCC1 | 0 |
| O=CCC1CCC1 | 7 ± 1 |
| OCC=C1CCC1 | 19 ± 1 |
| C1CC(C2CO2)C1 | 28 ± 1 |

| isomer | energy |
|---|---|
| C=C(C)C(C)=C=C=S | 0 |
| CC1=C(C)C(=C=S)C1 | 1 ± 1 |
| CC1=C(C)CSC#C1 | 27 ± 1 |

| isomer | energy |
|---|---|
| C/C=C1/OC=CN=C1C | 0 |
| C=CC1=C(C)NC=CO1 | 6 ± 1 |
| CC12CC=C1OC=CN2 | 18 ± 1 |
| CC12CCC1=[O+][CH-]C=N2 | 43 ± 1 |

| isomer | energy |
|---|---|
| N[C@@H]1CC[C@H](S)C1 | 0 |
| CCC(C=S)CN | 14 ± 1 |
| NCCCCC=S | 16 ± 1 |
| NC[C@@H]1CC[C@@H]1S | 19 ± 1 |

| isomer | energy |
|---|---|
| C/C=C(\Cl)C(Br)CC | 0 |
| CC/C=C(\Cl)C(C)Br | 1 ± 1 |
| C/C=C(/Br)C(Cl)CC | 4 ± 1 |
| CC[C@@H]1[C@H](C)[C@@]1(Cl)Br | 14 ± 1 |

| isomer | energy |
|---|---|
| CC(C)C(=O)/N=C\Cl | 0 |
| CC(C)C(=O)C(=N)Cl | 1 ± 1 |
| CC(C)=C(O)C(=N)Cl | 9 ± 1 |
| CC1C[NH2+]C(Cl)=C1[O-] | 34 ± 1 |

| isomer | energy |
|---|---|
| C=CP1CNOC1=C | 0 |
| C#CP1CNOC1C | 11 ± 1 |
| C#CP(C=C)CNO | 23 ± 1 |

| isomer | energy |
|---|---|
| C[C@@]12CO[C@@H](C=N1)C2 | 0 |
| C=CC1N=C(C)CO1 | 3 ± 1 |
| C=C/C=N\C(C)C=O | 12 ± 1 |
| C=CC1NC(=C)CO1 | 13 ± 1 |
| CC1=CO[C@@H]2[C@H](C)N12 | 23 ± 1 |
| C=CC1=[NH+][C-](C)CO1 | 41 ± 2 |

| isomer | energy |
|---|---|
| C=C(C)CC(C)(Br)CC | 0 |
| CCC(C)(Br)C=C(C)C | 0 |
| C=C(CC)C(C)(Br)CC | 3 ± 1 |
| C/C=C(/C)C(C)(Br)CC | 3 ± 1 |
| CC[C@@](C)(Br)[C@H]1C[C@H]1C | 10 ± 1 |
| C[C@@H]1C[C@@H]1C(C)(C)CBr | 11 ± 1 |

| isomer | energy |
|---|---|
| CCC(/C=C/OC)NC(C)=O | 0 |
| COC[C@@H]1CC[C@H]1NC(C)=O | 5 ± 1 |
| COCCCC/C=N/C(C)=O | 8 ± 1 |
| COC[C@@H]1CC[C@H]1/N=C(\C)O | 18 ± 1 |